Computed reactions, easiest found (electronic energies, gas phase; reactants and products apart; closed-shell steps only; from a machine-learned potential)

product, barrier, reaction energy (kcal/mol)

# C=CCC(=N)CO
C=CCC1(N)CO1	45.2 ± 0.5	14.3 ± 0.5
C=CC.N#CCO	45.7 ± 0.5	12.9 ± 0.5  (loss of propene)
CC1CC(=N)CO1	58.9 ± 0.5	-9.4 ± 0.5
O/C=C1/CCCN1	62.0 ± 2.1	-6.7 ± 0.5
C=CC/C(N)=C\O	70.3 ± 0.5	7.0 ± 0.5  ([1,3] hydrogen shift)
N=C1CCCOC1	72.6 ± 0.5	-8.1 ± 0.5
C#C.C=C(N)CO	76.0 ± 0.5	43.1 ± 0.5  (loss of acetylene)
CC1CC(CO)=N1	86.7 ± 0.5	7.0 ± 0.5
OCC1=NCCC1	87.4 ± 0.5	-15.1 ± 0.5
C=CCC=N.C=O	99.3 ± 0.5	26.0 ± 0.5  (loss of formaldehyde)

---

# C/C=N/C1NO1.CC(N)=O
CC(=N)O[C@@H](C)N[C@H]1NO1	18.4 ± 0.7	-4.5 ± 0.7  (addition)
CC(=N)O[C@@H](C)N[C@@H]1NO1	18.9 ± 0.7	-3.6 ± 0.7  (addition)

---

# C=C1[C@@H]2N[C@@]1(Br)C=C2O
C=C1C(Br)=C[C@@]2(O)N[C@@H]12	25.2 ± 0.6	-27.8 ± 0.6  ([1,3] shift of a group)
C[C@]12[C@@H]3N[C@@]1(Br)[C@H]2C3=O	48.7 ± 0.6	-6.7 ± 0.6
C[C@@]12[C@H]3C(O)=C[C@]1(Br)N32	71.8 ± 0.6	-3.5 ± 0.6

---

# POC(Cl)C1=C=NNC1
N#C[C@@H](C=N)[C@H](Cl)OP	19.2 ± 0.6	-77.5 ± 0.6
N#C[C@@]1([C@H](Cl)OP)CN1	22.3 ± 2.1	-63.9 ± 0.6  ([1,3] shift of a group)

---

# C=CC/C=C\F
F/C=C\C1CC1	66.5 ± 0.4	4.6 ± 0.4
C#C.C=CCF	74.3 ± 0.5	40.0 ± 0.4  (loss of acetylene)
C=C1CC1CF	88.2 ± 2.0	15.4 ± 0.4
FCC1C=CC1	110.8 ± 0.4	7.0 ± 0.4

---

# C/C(S)=C(\F)CF
C=C(F)C(C)=S.F	35.6 ± 0.5	5.8 ± 0.5  (loss of hydrogen fluoride)
CC(=S)C(F)CF	55.5 ± 0.5	-3.2 ± 0.5  ([1,3] hydrogen shift)
CC(=S)/C(F)=C\F.[H][H]	62.7 ± 0.5	36.0 ± 0.5  (loss of hydrogen)
C=C(F)C(C)(F)S	63.6 ± 0.5	-1.8 ± 0.5  ([1,3] shift of a group)
C=C(F)C(=C)S.F	69.2 ± 0.5	9.2 ± 0.5  (loss of hydrogen fluoride)
CC(S)=C=CF.F	78.0 ± 0.5	26.3 ± 0.5  (loss of hydrogen fluoride)

---

# Brc1cn[n-]c1/[NH+]=c1/ocno1
BrC1C=NN=C1/N=c1/ocno1	52.2 ± 0.8	-21.6 ± 0.8  ([1,3] hydrogen shift)

---

# N[C@@H]1NO[C@H]1Cl.O=C1CC=CN1
O[C@]1(N[C@@H]2NO[C@H]2Cl)CC=CN1	45.3 ± 0.8	3.9 ± 0.8  (addition)
O=C1CC[C@H](N[C@@H]2NO[C@H]2Cl)N1	55.3 ± 0.8	-21.8 ± 0.8  (addition)